Calculated reaction energies (gas phase, no zero-point energy; products apart; closed-shell steps only; from a machine-learned potential, ±0.02 eV)

O=C(O)CCSCCCl
* C=CSCCC(=O)O.Cl, energy change 0.77 eV  (loss of hydrogen chloride)
* C=CC(=O)O.SCCCl, energy change 0.97 eV
* OC(O)=CCSCCCl, energy change 0.93 eV  ([1,3] hydrogen shift)
* CCSCCCl.O=C=O, energy change -0.23 eV  (loss of carbon dioxide)
* O.O=C=CCSCCCl, energy change 1.66 eV  (loss of water)


COCCSCC#N
* C=C=N.COCC=S, energy change 2.02 eV
* C=CSCC#N.CO, energy change 0.72 eV  (loss of methanol)
* C=COC.N#CCS, energy change 0.86 eV


CCCSCC(C)=O
* C=C(C)O.CCC=S, energy change 1.37 eV
* CCCS/C=C(\C)O, energy change 0.47 eV  ([1,3] hydrogen shift)
* C=C(O)CSCCC, energy change 0.58 eV  ([1,3] hydrogen shift)
* CC(C)=O.CCC=S, energy change 0.89 eV  (loss of acetone)
* CCCSC(=O)CC, energy change -0.34 eV
* CSCC(C)C(C)=O, energy change 0.02 eV
* C.CCCSC=C=O, energy change 1.11 eV  (loss of methane)
* C=C=O.CCCSC, energy change 1.27 eV  (loss of ketene)